Computed reactions, easiest found (gas phase, no zero-point energy; closed-shell steps only; ±1 kcal/mol)

# Clc1ccc(C[SiH2]c2ccco2)cc1

| product | barrier (kcal/mol) | reaction energy (kcal/mol) |
|---|---|---|
| ClC1=C[C@@H]2C3=C[C@H]1[C@@H]1C=CO[C@]21[SiH2]C3 | 57.0 | 40.5 |
| ClC1=C[C@@H]2C3=C[C@H]1[C@@]1(OC=C[C@H]21)[SiH2]C3 | 86.7 | 69.7 |
| ClC1=CCC2=CC1c1ccoc1[SiH2]C2 | 88.0 | 31.1 |